Loss of water, calculated barrier (gas phase, electronic energies; closed-shell steps only; ±3 kJ/mol)

(barrier; kJ/mol)
NN1CCOC1(N)O | O.[NH-]N1CCOC1=[NH2+] | 155
CPC(N)(O)NC(C)C | CP/C(N)=N\C(C)C.O | 187
COC(N)(O)CBr | COC(=N)CBr.O | 218
C=C(/C=C/C)C(N)O | C=C(C=N)/C=C/C.O | 235
CCN[C@]1(NC)CN[C@H]1O | CCN[C@]12CN[C@H]1N2C.O | 259
C[C@]1(O)OCC[C@H]1NO | CC1(O)OCCC1=N.O | 264
CB(S)C(C)CCO | C=CC(C)B(C)S.O | 298
COC(=N)CCC(O)S | COC(=N)C/C=C/S.O | 314
CCN(N)S[C@H](C)[C@](C)(O)Cl | C=C(Cl)C(C)SN(N)CC.O | 328
CS/C(Cl)=C(/C)O | C=C=C(Cl)SC.O | 362